Easiest reactions found, calculated (gas phase, electronic energies; reactants and products apart; closed-shell steps only)

**C#[N+][O-].COC(=O)/C=C/OC(C)=O**
  COC(=O)[C@@H]1C=NO[C@H]1OC(C)=O   barrier 13.4 ± 0.9 kcal/mol   ΔE -46.1 ± 0.9 kcal/mol
  C=NO/C(=C\OC(C)=O)C(=O)OC   barrier 48.5 ± 0.9 kcal/mol   ΔE -18.5 ± 0.9 kcal/mol

**C/C=C1\C=C(C)ON=C1C**
  C=C1C=C(CC)C(C)=NO1   barrier 95.2 ± 0.7 kcal/mol   ΔE 7.8 ± 0.7 kcal/mol
  C=CC1=C(C)NOC(C)=C1   barrier 104.0 ± 0.7 kcal/mol   ΔE 20.3 ± 0.7 kcal/mol

**CCNC(F)(C=N)SC**
  CC/N=C(/C=N)SC.F   barrier 39.6 ± 0.6 kcal/mol   ΔE 8.5 ± 0.6 kcal/mol
  CC/N=C(/F)C=N.CS   barrier 58.2 ± 2.1 kcal/mol   ΔE 18.1 ± 0.6 kcal/mol
  C=N.CC/N=C(\F)SC   barrier 82.3 ± 0.6 kcal/mol   ΔE 18.5 ± 0.6 kcal/mol

**C=C[SiH](C)C.C[C@@]1(F)O[C@H]1O**
  C[SiH](C)[C@@H]1CO[C@@](C)(F)[C@@H]1O   barrier 40.5 ± 0.8 kcal/mol   ΔE -46.1 ± 0.8 kcal/mol
  C=C[Si](C)(C)OC(C)(F)CO   barrier 44.4 ± 0.8 kcal/mol   ΔE -67.2 ± 0.8 kcal/mol
  C[C@H](O[C@@H]1O[C@@]1(C)F)[SiH](C)C   barrier 48.8 ± 0.8 kcal/mol   ΔE -14.2 ± 0.8 kcal/mol
  C=C[Si](C)(C)F.C[C@H]1O[C@H]1O   barrier 66.1 ± 0.8 kcal/mol   ΔE -47.7 ± 0.8 kcal/mol

**C=CC(=O)OC.S**
  CO/C(O)=C/CS   barrier 27.4 ± 0.5 kcal/mol   ΔE 5.7 ± 0.5 kcal/mol
  C=CC(O)(S)OC   barrier 36.8 ± 0.5 kcal/mol   ΔE 8.7 ± 0.5 kcal/mol
  C=CC(=O)S.CO   barrier 45.1 ± 0.5 kcal/mol   ΔE 11.1 ± 0.5 kcal/mol
  COC(=O)CCS   barrier 48.2 ± 0.5 kcal/mol   ΔE -21.5 ± 0.5 kcal/mol

**C#C[C@@H](C)[C@H](O)[C@@H](F)CC**
  C=C=CC.CCC(F)C=O   barrier 49.4 ± 0.7 kcal/mol   ΔE 15.4 ± 0.7 kcal/mol
  C#C[C@@H](C)[C@H](O)/C=C/C.F   barrier 54.9 ± 0.7 kcal/mol   ΔE 12.7 ± 0.7 kcal/mol
  C#CC(C)/C(O)=C\CC.F   barrier 62.4 ± 0.7 kcal/mol   ΔE 12.6 ± 0.7 kcal/mol
  C#CC(C)/C=C(/F)CC.O   barrier 79.5 ± 0.7 kcal/mol   ΔE 13.2 ± 0.7 kcal/mol
  C#CCC.CCC(F)C=O   barrier 91.7 ± 0.7 kcal/mol   ΔE 16.1 ± 0.7 kcal/mol
  C=C1[C@@H](C)[C@]1(O)[C@@H](F)CC   barrier 103.1 ± 0.7 kcal/mol   ΔE 2.8 ± 0.7 kcal/mol

**C/C(=C/CF)C(C)Br**
  Br.C/C=C(C)/C=C/F   barrier 40.1 ± 0.6 kcal/mol   ΔE 17.1 ± 0.6 kcal/mol
  Br.C/C=C(C)\C=C\F   barrier 47.3 ± 0.6 kcal/mol   ΔE 17.1 ± 0.6 kcal/mol
  C/C=C(/C)C(Br)CF   barrier 48.4 ± 2.1 kcal/mol   ΔE 0.5 ± 0.6 kcal/mol
  C=C/C(C)=C(/C)Br.F   barrier 63.1 ± 0.6 kcal/mol   ΔE 9.2 ± 0.6 kcal/mol
  C=C=C(C)C(C)Br.F   barrier 74.0 ± 0.6 kcal/mol   ΔE 21.2 ± 0.6 kcal/mol
  C=CC(=C)C(C)Br.F   barrier 76.1 ± 0.6 kcal/mol   ΔE 10.5 ± 0.6 kcal/mol
  CC(C)/C(Br)=C/CF   barrier 79.8 ± 0.6 kcal/mol   ΔE 1.1 ± 0.6 kcal/mol

**COC(=O)/C=C/CF.FB(F)F**
  CO/C(=C/C(F)CF)OB(F)F   barrier 28.0 ± 0.9 kcal/mol   ΔE 19.4 ± 0.8 kcal/mol
  COB(F)F.O=C(F)/C=C/CF   barrier 29.8 ± 0.8 kcal/mol   ΔE 21.1 ± 0.8 kcal/mol
  COC(=O)[C@@H](B(F)F)[C@H](F)CF   barrier 37.6 ± 0.8 kcal/mol   ΔE 19.6 ± 0.8 kcal/mol
  CO.[O+]#C/C(=C/CF)[B-](F)(F)F   barrier 72.1 ± 0.8 kcal/mol   ΔE 45.6 ± 0.9 kcal/mol